Calculated start, saddle point and product (gas phase, no zero-point energy; ±3 kJ/mol)

O=C=C=NC1=NCNC1 → C=NCN=C=NC=C=O

Start (Å)
O -1.5 -2.5 3.9
C -0.9 -2.1 3.0
C -0.7 -1.2 2.0
N 0.2 -1.2 1.1
C 0.2 -0.1 0.2
N 0.3 1.1 0.6
C 0.4 1.9 -0.7
N 0.1 1.0 -1.8
C 0.3 -0.4 -1.3
H 1.5 2.2 -0.8
H -0.2 2.8 -0.7
H -0.9 1.1 -2.0
H -0.5 -1.1 -1.6
H 1.2 -0.7 -1.6

Saddle point (Å), 225 kJ/mol above the start
O -2.7 -2.7 1.9
C -1.9 -1.8 1.7
C -1.2 -0.8 1.4
N 0.2 -0.6 1.4
C 0.6 0.6 1.3
N 1.0 1.6 0.8
C 0.7 1.7 -0.7
N -0.1 0.5 -1.1
C 0.6 -0.6 -1.2
H 1.6 1.8 -1.3
H 0.0 2.6 -0.8
H -1.0 0.4 -0.7
H 0.0 -1.5 -1.1
H 1.7 -0.6 -1.3

Product (Å), -26 kJ/mol from the start
O -2.5 -2.7 3.2
C -2.2 -1.8 2.6
C -1.8 -0.7 1.9
N -0.4 -0.5 1.7
C 0.0 0.5 1.0
N 0.6 1.4 0.5
C 0.9 1.5 -0.9
N 0.4 0.4 -1.6
C 1.3 -0.3 -2.3
H 2.0 1.7 -0.9
H 0.4 2.4 -1.3
H -2.6 -0.1 1.5
H 1.0 -1.1 -2.8
H 2.4 0.0 -2.3

Bond lengths, start to saddle to product (Å; atoms in order): C5–C9 1.51, 2.72, 3.63; N8–H12 1.01, 1.03, 4.36; C3–H12 4.62, 2.37, 1.08